Calculated reaction path (electronic energies, gas phase; ±6 kJ/mol)

C=C=C(C#N)C(=S)C=C=CC → C#CC(=C=N)C(=S)C=C=CC ([1,5] hydrogen shift)

Start (Å)
C 2.8 2.7 -2.0
C 1.8 2.3 -1.3
C 0.8 1.8 -0.6
C 0.0 2.8 0.1
N -0.6 3.6 0.7
C 0.4 0.4 -0.5
S 1.4 -0.8 -1.2
C -0.9 0.1 0.2
C -1.3 -1.1 0.4
C -1.8 -2.3 0.6
C -1.4 -3.1 1.8
H 3.8 2.7 -1.6
H 2.7 3.0 -3.0
H -1.4 1.0 0.5
H -2.4 -2.7 -0.2
H -0.8 -2.6 2.5
H -0.9 -4.0 1.5
H -2.3 -3.4 2.3

Saddle point (Å), 323 kJ/mol above the start
C 2.5 3.1 -1.7
C 2.2 2.0 -1.0
C 1.1 1.5 -0.3
C 0.4 2.7 -0.1
N 0.3 3.8 -0.4
C 0.7 0.2 -0.4
S 1.6 -1.0 -1.0
C -0.7 -0.0 0.2
C -1.2 -1.2 0.3
C -1.7 -2.4 0.4
C -1.5 -3.3 1.7
H 3.3 3.7 -2.1
H 1.1 3.7 -1.4
H -1.3 0.8 0.5
H -2.2 -2.9 -0.4
H -1.0 -2.7 2.4
H -1.0 -4.2 1.4
H -2.5 -3.5 2.1

Product (Å), 91 kJ/mol from the start
C 3.5 2.4 -1.5
C 2.4 2.1 -1.1
C 1.1 1.7 -0.7
C 0.3 2.7 -0.4
N -0.5 3.6 -0.1
C 0.7 0.3 -0.5
S 1.7 -0.9 -0.9
C -0.6 0.1 0.1
C -1.2 -1.1 0.2
C -1.7 -2.3 0.3
C -1.5 -3.1 1.6
H 4.5 2.7 -1.8
H -1.1 4.0 -0.7
H -1.2 1.0 0.4
H -2.3 -2.7 -0.5
H -0.9 -2.6 2.3
H -1.0 -4.1 1.3
H -2.4 -3.4 2.0

Bond lengths, start to saddle to product (Å; atoms in order): C1–H13 1.08, 1.58, 4.95; N5–H13 5.05, 1.30, 1.02


CSN=C=C=C1OC1C → C/C=C(/[O-])C#C/N=[S+]/C (ring opening)

Start (Å)
C -4.1 -2.3 -0.4
S -3.0 -0.9 -0.7
N -1.7 -1.3 0.4
C -0.7 -0.6 0.5
C 0.4 -0.0 0.7
C 1.4 0.7 0.8
O 2.6 0.7 1.6
C 2.4 1.8 0.6
C 3.3 1.7 -0.6
H -4.9 -2.2 -1.0
H -3.6 -3.2 -0.6
H -4.4 -2.2 0.7
H 2.2 2.7 1.0
H 2.8 2.3 -1.4
H 3.4 0.7 -1.0
H 4.2 2.2 -0.4

Saddle point (Å), 100 kJ/mol above the start
C -3.6 -2.5 -0.6
S -2.3 -1.3 -1.0
N -1.4 -1.4 0.5
C -0.4 -0.7 0.7
C 0.6 -0.0 1.1
C 1.6 0.7 1.3
O 2.6 0.6 2.1
C 2.1 1.9 0.6
C 2.5 2.0 -0.8
H -4.2 -2.5 -1.5
H -3.1 -3.5 -0.5
H -4.1 -2.2 0.3
H 2.2 2.8 1.3
H 2.1 2.9 -1.2
H 2.1 1.1 -1.3
H 3.6 2.0 -0.8

Product (Å), 43 kJ/mol from the start
C -3.1 -2.6 -1.0
S -1.6 -1.6 -1.2
N -1.2 -1.5 0.4
C -0.2 -0.7 0.7
C 0.7 -0.0 1.1
C 1.8 0.8 1.6
O 2.4 0.5 2.6
C 2.2 1.9 0.8
C 1.7 2.2 -0.6
H -3.5 -2.7 -2.0
H -2.8 -3.6 -0.6
H -3.8 -2.1 -0.4
H 2.9 2.6 1.2
H 1.0 3.1 -0.6
H 1.1 1.4 -0.9
H 2.5 2.4 -1.2

Bond lengths, start to saddle to product (Å; atoms in order): O7–C8 1.49, 2.07, 2.34